Lowest calculated barriers found (gas phase, electronic energies; products apart)

C[C@@]12NC[C@@H](C[C@H]1CO)S2
→ CC1=NC[C@H](S)C[C@H]1CO: reaction energy 5 ± 1 kcal/mol, barrier 44 ± 1 kcal/mol
→ C[C@@]1(S)NC=CC[C@H]1CO: reaction energy 7 ± 1 kcal/mol, barrier 69 ± 2 kcal/mol
→ C=C1S[C@@H](CN)C[C@H]1CO: reaction energy 10 ± 1 kcal/mol, barrier 79 ± 1 kcal/mol
→ CC1=NCC(CCCO)S1: reaction energy -1 ± 1 kcal/mol, barrier 98 ± 1 kcal/mol
CCCC(O)=C=C=S
→ CCCC(=O)C=C=S: reaction energy -15 ± 1 kcal/mol, barrier 36 ± 1 kcal/mol  ([1,3] hydrogen shift)
→ CCCC(=O)C#CS: reaction energy 3 ± 1 kcal/mol, barrier 38 ± 1 kcal/mol  ([1,5] hydrogen shift)
→ C=C.C=C(O)C=C=S: reaction energy 24 ± 1 kcal/mol, barrier 59 ± 1 kcal/mol  (loss of ethylene)
→ C=CC.OC#CC=S: reaction energy 46 ± 1 kcal/mol, barrier 69 ± 1 kcal/mol  (loss of propene)
→ CCC.O=C=C=C=S: reaction energy 0 ± 1 kcal/mol, barrier 81 ± 1 kcal/mol
→ OC1(C=C=S)CCC1: reaction energy 5 ± 1 kcal/mol, barrier 89 ± 1 kcal/mol